Calculated barriers (electronic energies, gas phase; machine-learned potential, ±3 kJ/mol)

# C[BH2-]O/C(OCCCO)=[O+]\C

| product | barrier (kJ/mol) | kind |
|---|---|---|
| CBOC(=O)OC.CCCO | 208 |  |
| C=CCO/C(O[BH2-]C)=[O+]/C.O | 296 | loss of water |
| C[BH2-][OH+][C@@]1(OC)OCC[C@@H]1O | 357 |  |
| C=O.C[BH2-]O/C(OCC)=[O+]\C | 408 | loss of formaldehyde |